[1,3] hydrogen shift, calculated barrier and reaction energy (gas phase, no zero-point energy; closed-shell steps only; from a machine-learned potential, ±0.02 eV)

(barrier, reaction energy; eV)
- CC1=N[SiH](S)BN1 → CC1=[NH+]B[SiH]([S-])N1: 1.26, 0.10
- C#CNC(=O)NO → C#C/N=C(\[O-])[NH2+]O: 1.86, 0.73
- CN(C)NC(=O)NC(=O)O → CN(C)N/C(O)=N\C(=O)O: 1.88, 0.61
- CONC(=O)NF → CO/N=C(/O)NF: 1.93, 0.22
- COCNC(N)=O → COC/N=C(\N)O: 2.08, 0.60
- O=C(NF)NC1CCC1 → O/C(=N/C1CCC1)NF: 2.31, 0.79